Loss of dimethylamine: 4 computed examples (gas phase, electronic energies; products apart; closed-shell steps only; ±2 kJ/mol)

barrier, reaction energy in kJ/mol
C[C@H]1[SiH2][C@]1(C)N(C)C>>CC1=C(C)[SiH2]1.CNC  239  70
CCC(C)N(C)C>>C/C=C/C.CNC  294  76
CO[C@H](F)C[C@](O)(Cl)N(C)C>>CNC.COC(F)CC(=O)Cl  144  44
CCC(C)N(C)C>>C=CCC.CNC  284  87